[R]CC=C=O with hydrogen bromide (addition): computed barriers against R (gas phase, electronic energies; relative to separate molecules; lowest routes found)

R = chloromethyl: Br.O=C=CCCCl → O=C(Br)CCCCl

| R | barrier (kJ/mol) | reaction energy (kJ/mol) |
|---|---|---|
| amino | 38 ± 2 | -126 ± 2 |
| oxiranyl | 41 ± 2 | -129 ± 2 |
| fluoromethyl | 45 ± 2 | -130 ± 2 |
| H | 46 ± 2 | -131 ± 2 |
| carboxymethyl | 46 ± 3 | -130 ± 3 |
| phenoxy | 46 ± 4 | -126 ± 4 |
| mercapto | 48 ± 2 | -130 ± 2 |
| chloromethyl | 48 ± 2 | -130 ± 2 |
| 2-oxopropyl | 58 ± 3 | -127 ± 3 |